Ring closure (ring of 6), calculated reaction energy (gas phase, no zero-point energy; closed-shell steps only; machine-learned potential, ±0.7 kcal/mol)

reaction energy in kcal/mol
C=C(C)/C=C(/Br)C=O>>CC1=CC(Br)=COC1  -4.8
CO/C([SiH3])=C\C=C(\N)N=C=O>>COC1([SiH3])C=CC(N)=NC1=O  -12.9
CCC(=N)/N=N/C(O)=S>>CCC1=NN=C(O)SN1  -6.8
C=C(OC)/C(F)=C\C=C\C>>COC1=C(F)C=CC(C)C1  -13.7
C=C=C=C(F)C#CO>>OC1=C=C(F)C#CC1  22.6
CC=C=C=C(F)/C=C/C>>C[C@@H]1C#CC(F)=C[C@@H]1C  18.0
CC=C=C=C(F)/C=C/C>>C[C@@H]1C#CC(F)=C[C@H]1C  18.0
C=CC#C/C(N)=C/N>>NC1=C=C=CCC1N  34.1